[1,2] shift of a group, calculated (gas phase, no zero-point energy; closed-shell steps only)

barrier, reaction energy in kcal/mol
C/C=C(/C)C1(SC#N)CO1 → C/C=C(/C)[C-]1CO[S+]1C#N: 48 ± 1, 36 ± 1
CSC1(C)CC(=O)PN(O)C1 → CSC1(C)CN=[PH](O)C(=O)C1: 49 ± 2, -49 ± 1
CC(O)=C=S → CC([S-])=C=[OH+]: 53 ± 1, 31 ± 1
CCC(C)(OS)C(C)C → CCC(C)([SH]=O)C(C)C: 57 ± 2, 5 ± 1
[O-]c1cccc(B(O)O)c1 → O=C1C=CC=[C-]C1B(O)O: 57 ± 1, 46 ± 1
CP(CO)C(N)Cl → C=P(C)(O)C(N)Cl: 72 ± 2, -3 ± 1